Lowest calculated barriers found (gas phase, electronic energies; reactants and products apart; closed-shell steps only; machine-learned potential)

**C#CC(C)(Cl)CP(C)OC**
- C#C/C(C)=C/P(C)OC.Cl: ΔE 12.4 ± 0.7 kcal/mol, barrier 48.4 ± 0.7 kcal/mol  (loss of hydrogen chloride)
- C#C/C(C)=C\P(C)OC.Cl: ΔE 12.5 ± 0.7 kcal/mol, barrier 49.0 ± 0.7 kcal/mol  (loss of hydrogen chloride)
- C#CC(=C)CP(C)OC.Cl: ΔE 14.5 ± 0.7 kcal/mol, barrier 50.0 ± 0.7 kcal/mol  (loss of hydrogen chloride)
- C#CC(C)(CCl)P(C)OC: ΔE -1.4 ± 0.7 kcal/mol, barrier 57.1 ± 0.7 kcal/mol
- C#CC(C)(Cl)/C=P/C.CO: ΔE 37.1 ± 0.7 kcal/mol, barrier 60.3 ± 0.7 kcal/mol  (loss of methanol)
- C=C1CP(OC)CC1(C)Cl: ΔE -34.5 ± 0.7 kcal/mol, barrier 77.2 ± 0.7 kcal/mol

**CC1=CCC1S.FC1CC=C1Br**
- C=C1[C@H](S)C[C@H]1[C@@H]1C[C@H](F)[C@H]1Br: ΔE -32.7 ± 0.8 kcal/mol, barrier 29.6 ± 0.9 kcal/mol  (addition)
- CC1=C(S)C[C@H]1[C@]1(Br)CC[C@@H]1F: ΔE -35.7 ± 0.8 kcal/mol, barrier 30.2 ± 0.8 kcal/mol  (addition)
- CC1=C(S)C[C@H]1[C@@]1(Br)CC[C@@H]1F: ΔE -35.4 ± 0.8 kcal/mol, barrier 32.1 ± 0.8 kcal/mol  (addition)
- C[C@]1([C@@H]2C[C@@H](F)[C@H]2Br)C=C[C@H]1S: ΔE -25.4 ± 0.8 kcal/mol, barrier 35.5 ± 0.8 kcal/mol  (addition)
- C[C@]1([C@@H]2CC(F)=C2Br)CC[C@H]1S: ΔE -28.5 ± 0.8 kcal/mol, barrier 36.2 ± 0.9 kcal/mol  (addition)
- CC1=CC[C@H]1S[C@@H]1C[C@@H](F)[C@H]1Br: ΔE -27.8 ± 0.8 kcal/mol, barrier 51.2 ± 0.8 kcal/mol  (addition)

**C=C(/C=C\F)[C@H](C)[C@@H](C)N**
- C[C@@H](N)[C@@H](C)C1=C[C@@H](F)C1: ΔE 3.2 ± 0.7 kcal/mol, barrier 49.7 ± 0.7 kcal/mol  (ring closure (ring of 4))

**C[BH2-]O/C(CC(C)=O)=[S+]\C**
- BOC(C)(CC(C)=O)SC: ΔE -20.3 ± 0.7 kcal/mol, barrier 35.3 ± 0.7 kcal/mol  ([1,3] shift of a group)
- CBO/C(=C\C(C)O)SC: ΔE -17.0 ± 0.7 kcal/mol, barrier 49.4 ± 0.7 kcal/mol
- BOC(=C)SC.C.C=C=O: ΔE 29.2 ± 0.7 kcal/mol, barrier 66.6 ± 0.7 kcal/mol
- BC.CC(=O)C=C=O.CS: ΔE 43.4 ± 0.7 kcal/mol, barrier 77.2 ± 0.7 kcal/mol

**CSCC(=O)N(N)S**
- CSCC(=O)N([NH3+])[S-]: ΔE 18.4 ± 0.6 kcal/mol, barrier 32.7 ± 0.6 kcal/mol  ([1,3] hydrogen shift)
- C=C(O)N(N)S.C=S: ΔE 47.9 ± 0.6 kcal/mol, barrier 56.7 ± 0.6 kcal/mol
- CS/C=C(/O)N(N)S: ΔE 22.8 ± 0.6 kcal/mol, barrier 65.0 ± 0.6 kcal/mol  ([1,3] hydrogen shift)

**CC1(S)B(N)CC=C1S**
- CC1=C(S)CCB(N)S1: ΔE -18.5 ± 0.6 kcal/mol, barrier 46.1 ± 0.6 kcal/mol
- CC1(S)B(N)CCC1=S: ΔE -1.6 ± 0.6 kcal/mol, barrier 51.5 ± 0.6 kcal/mol
- CC(=S)/C(S)=C\CBN: ΔE 23.2 ± 0.7 kcal/mol, barrier 55.7 ± 0.7 kcal/mol
- C.N[B-]1=CC=C(S)C1=[SH+]: ΔE 19.6 ± 0.6 kcal/mol, barrier 74.4 ± 2.1 kcal/mol  (loss of methane)
- CC(=S)B(N)C/C=C/S: ΔE 17.3 ± 0.7 kcal/mol, barrier 74.8 ± 0.6 kcal/mol
- CC(S)B(N)CC=C=S: ΔE 21.1 ± 0.6 kcal/mol, barrier 75.7 ± 0.7 kcal/mol
- C/C=C(/S)C(C)(S)B=N: ΔE 36.2 ± 0.7 kcal/mol, barrier 81.3 ± 0.6 kcal/mol
- CC(S)/C(S)=C\CB=N: ΔE 31.7 ± 0.7 kcal/mol, barrier 83.7 ± 0.6 kcal/mol

**S=NC#CO[C@H]1C2=C[C@H]21**
- O=C=C(N=S)[C@@H]1C2=C[C@@H]21: ΔE -47.1 ± 2.1 kcal/mol, barrier 1.9 ± 2.1 kcal/mol  ([3,3] sigmatropic shift)
- N#CC(=S)O[C@H]1C2=C[C@H]21: ΔE -68.6 ± 0.7 kcal/mol, barrier 42.9 ± 0.6 kcal/mol  ([1,3] shift of a group)

**CCC1=CON(CC)C1**
- CCN1CC1(C=O)CC: ΔE -20.5 ± 0.6 kcal/mol, barrier 33.5 ± 2.1 kcal/mol  ([1,3] shift of a group)
- CCC1=C[OH+]N(CC)[CH-]1: ΔE 81.0 ± 0.7 kcal/mol, barrier 84.6 ± 0.7 kcal/mol  (hydrogen shift)

**CCC1NOS1**
- CCC([S-])[NH+]=O: ΔE -5.3 ± 0.4 kcal/mol, barrier 20.1 ± 2.0 kcal/mol  (ring opening)
- CCC1NS1=O: ΔE -39.7 ± 0.4 kcal/mol, barrier 23.5 ± 2.1 kcal/mol  ([1,2] shift of a group)
- CC/C=[NH+]/O[S-]: ΔE 13.7 ± 0.5 kcal/mol, barrier 26.6 ± 0.4 kcal/mol  (ring opening)

**C[C@H]1[C@@H](C)[C@]1(F)CN**
- C=C(F)[C@H](C)[C@H](C)N: ΔE -9.5 ± 0.6 kcal/mol, barrier 73.0 ± 0.6 kcal/mol
- CCC(C)/C(F)=C/N: ΔE -11.6 ± 0.6 kcal/mol, barrier 74.5 ± 2.1 kcal/mol

**O=C=C=C=NC1(Br)CO1**
- O=C=C=C=NC(=O)CBr: ΔE -32.5 ± 0.6 kcal/mol, barrier 39.9 ± 0.8 kcal/mol
- O=C=C=C/N=C(/Br)C=O: ΔE -7.1 ± 0.7 kcal/mol, barrier 52.5 ± 0.8 kcal/mol

**CC(CS)C(=O)C(O)O**
- CC(CS)C(=O)C=O.O: ΔE 12.9 ± 0.6 kcal/mol, barrier 45.0 ± 0.6 kcal/mol  (loss of water)
- C/C=C(\O)C(O)O.C=S: ΔE 36.3 ± 0.6 kcal/mol, barrier 45.3 ± 0.6 kcal/mol
- C[C@H]1CS[C@@]1(O)C(O)O: ΔE 6.0 ± 0.6 kcal/mol, barrier 46.3 ± 0.6 kcal/mol
- C[C@H](CS)[C@@]1(O)O[C@@H]1O: ΔE 17.6 ± 0.6 kcal/mol, barrier 50.0 ± 0.6 kcal/mol
- C[C@H](CS)[C@]1(O)O[C@H]1O: ΔE 17.8 ± 0.6 kcal/mol, barrier 50.4 ± 0.6 kcal/mol
- CC1CSC1=O.OCO: ΔE 10.9 ± 0.6 kcal/mol, barrier 74.2 ± 0.7 kcal/mol
- C/C(CS)=C(/O)C(O)O: ΔE 9.9 ± 0.6 kcal/mol, barrier 74.8 ± 0.6 kcal/mol  ([1,3] hydrogen shift)
- CC(CS)C(O)=C(O)O: ΔE 9.5 ± 0.6 kcal/mol, barrier 81.1 ± 0.6 kcal/mol  ([1,3] hydrogen shift)
- C=S.CCC(=O)C(O)O: ΔE 26.4 ± 0.6 kcal/mol, barrier 82.0 ± 0.6 kcal/mol